Loss of formaldehyde: 6 computed examples (electronic energies, gas phase; products apart; closed-shell steps only; from a machine-learned potential, ±0.02 eV)

(reaction energy; eV)
COC(N)=C=CCCl | C=O.NC#CCCCl | 0.70
O=CC(=O)OCBr | C=O.O=CC(=O)Br | 1.04
C=C(OC)/C(Cl)=C(/C)OCCl | C=C=C(Cl)C(C)OCCl.C=O | 1.09
COC(=O)N(C)CCl | C=O.CN(C=O)CCl | 1.26
C=C1CCOCC1OCO | C=C1CCOCC1O.C=O | 0.70
CCN(CO)C(=O)[SiH3] | C=O.CC/N=C(/O)[SiH3] | 1.29